Computed reactions and their energies (electronic energies, gas phase; reactants and products apart; closed-shell steps only; ±0.6 kcal/mol)

# NCC1=CCC1=C(Cl)Cl

| product | reaction energy (kcal/mol) | kind |
|---|---|---|
| C=CC(=C=C(Cl)Cl)CN | 7.8 | ring opening |
| NCC1=CC=C1C(Cl)Cl | 36.1 | [1,3] hydrogen shift |

# C=CCCC(C)(C)C(O)Cl

| product | reaction energy (kcal/mol) | kind |
|---|---|---|
| C=CCCC(C)(C)C=O.Cl | 11.3 | loss of hydrogen chloride |
| CC1(C)CCCCC1(O)Cl | -25.1 |  |
| CC1(C(O)Cl)CCCCC1 | -21.1 |  |
| C=CCCC(=C)C.OCCl | 27.2 |  |

# O=NC1=NCC=CC1

| product | reaction energy (kcal/mol) | kind |
|---|---|---|
| O/N=C1/CC=CC=N1 | -19.8 | [1,5] hydrogen shift |
| O/N=C1\CC=CC=N1 | -20.3 | [1,5] hydrogen shift |

# C=COC(F)CCl

| product | reaction energy (kcal/mol) | kind |
|---|---|---|
| CC=O.F/C=C/Cl | 16.1 | loss of acetaldehyde |
| CC=O.F/C=C\Cl | 15.3 | loss of acetaldehyde |
| C=CO/C=C/Cl.F | 20.3 | loss of hydrogen fluoride |
| C=COCC(F)Cl | 6.8 |  |
| C=COC(=C)F.Cl | 19.2 | loss of hydrogen chloride |
| C=CF.O=CCCl | 16.2 |  |
| FC[C@H]1O[C@H]1CCl | 11.3 |  |
| C=C.O=C(F)CCl | 0.2 | loss of ethylene |

# COC1CC1=C=NSC(C)=O

| product | reaction energy (kcal/mol) | kind |
|---|---|---|
| C=C=O.CO[C@H]1C[C@@H]1C#[N+][S-] | 12.9 | loss of ketene |
| COCC=C=C=NSC(C)=O | -3.4 |  |

# CC1=CSCC1.N=C1OCC1Br

| product | reaction energy (kcal/mol) | kind |
|---|---|---|
| C=C1CCS[C@H]1[C@@]1(N)OC[C@@H]1Br | -14.2 | addition |
| CC1=CCS[C@H]1[C@@]1(N)OC[C@@H]1Br | -17.9 | addition |
| C[C@H]1CCS[C@@H]1NC1=C(Br)CO1 | -2.0 | addition |
| C[C@]12CCS[C@H]1OC[C@H](Br)C2=N | -35.2 |  |
| C[C@H]1CCS[C@@H]1/N=C1/OC[C@H]1Br | -16.4 | addition |

# C=CC1=C(O)NOC1

| product | reaction energy (kcal/mol) | kind |
|---|---|---|
| C/C=C1/CONC1=O | -19.6 | [1,5] hydrogen shift |
| C=CC(C=O)C(=N)O | -45.1 |  |
| C=CC1=C([O-])[NH2+]OC1 | 11.5 | [1,3] hydrogen shift |
| C/C=C1/CON=C1O | -16.7 | [1,5] hydrogen shift |

# C=C(S)N(C)/C(C)=C/CBr

| product | reaction energy (kcal/mol) | kind |
|---|---|---|
| C=C([S-])/[N+](C)=C(/C)CCBr | 8.2 | [1,5] hydrogen shift |
| C=C([S-])[NH+](C)/C(C)=C/CBr | 18.5 | [1,3] hydrogen shift |

# C[C@H]1O[C@@H](N)N2SC[C@@H]1[C@H]2C

| product | reaction energy (kcal/mol) | kind |
|---|---|---|
| C[C@@H](O)[C@@H]1CSN(C=N)[C@@H]1C | 9.0 |  |
| C[C@H]1NSC[C@H]1[C@@H](C)OC=N | 7.6 |  |

# CC[Si](C)(NC)OC

| product | reaction energy (kcal/mol) | kind |
|---|---|---|
| C/N=[Si](/C)OC.CC | 47.7 | loss of ethane |
| C=O.CC[SiH](C)NC | 53.4 | loss of formaldehyde |
| C.CC/[Si](=N/C)OC | 48.0 | loss of methane |
| C=N.CC[SiH](C)OC | 45.9 |  |
| C=[Si](NC)OC.CC | 53.5 | loss of ethane |

# NOC1(CS)CCC1

| product | reaction energy (kcal/mol) | kind |
|---|---|---|
| NCCCC(=O)CS | -51.8 |  |
| N.O=C1CCCC1S | -53.8 | loss of ammonia |
| NO.SCC1=CCC1 | 23.7 |  |
| NO.SC=C1CCC1 | 21.2 |  |
| C=C.C=C(CS)ON | 23.7 | retro-[2+2] cycloaddition |
| C=S.NOC1CCC1 | 31.4 |  |
| CCC1(ON)CSC1 | -6.2 |  |

# BrCC1C=CC1.COC(=O)CCl

| product | reaction energy (kcal/mol) | kind |
|---|---|---|
| CO[C@](O)(CCl)[C@H]1C=C(CBr)C1 | -4.4 | addition |
| CO[C@](O)(CCl)[C@@H]1C=C[C@@H]1CBr | 0.2 | addition |
| COC(=O)[C@H](Cl)[C@@H]1C[C@@H](CBr)C1 | -31.6 | addition |
| COC(=O)[C@H](Cl)[C@@H]1CC[C@H]1CBr | -32.6 | addition |